Lowest calculated barriers found (electronic energies, gas phase; products apart; closed-shell steps only)

CCC(C)CNC[SiH2]O

| product | reaction energy (kcal/mol) | barrier (kcal/mol) |
|---|---|---|
| CCC(C)C[NH2+]C[SiH-]O | 42.1 ± 0.6 | 57.5 ± 0.6 |
| CCC(C)C=N.C[SiH2]O | 6.2 ± 0.6 | 119.7 ± 2.1 |

* * *

C=C1[C@@](C)(CN)[C@@]1(O)SC

| product | reaction energy (kcal/mol) | barrier (kcal/mol) |
|---|---|---|
| C=C1C(=O)C1(C)CN.CS | 24.8 ± 0.7 | 53.0 ± 0.7 |
| C=N.CSC1(O)C(C)=C1C | 25.9 ± 0.7 | 56.9 ± 0.7 |

* * *

C=CC(CC#N)OC(C)=O

| product | reaction energy (kcal/mol) | barrier (kcal/mol) |
|---|---|---|
| CC(=O)OC/C=C/CC#N | 0.4 ± 0.7 | 44.4 ± 0.7 |
| C=C1O[C@H](C)[C@H](CC#N)O1 | 12.7 ± 0.7 | 63.2 ± 0.7 |
| C=C=CCC#N.CC(=O)O | 27.1 ± 0.7 | 64.9 ± 0.7 |
| C=C[C@H]1C=C=N[C@](C)(O)O1 | 62.9 ± 0.7 | 69.2 ± 0.7 |
| C=CC(CC#N)OC(=C)O | 27.5 ± 0.7 | 76.8 ± 0.7 |
| C#N.C=CC(=C)OC(C)=O | 28.4 ± 0.7 | 86.1 ± 2.1 |
| C=CC(C=C=N)OC(C)=O | 27.4 ± 0.7 | 92.2 ± 0.7 |

* * *

C=C/C=C/C(C)C

| product | reaction energy (kcal/mol) | barrier (kcal/mol) |
|---|---|---|
| CC(C)C1C=CC1 | 11.6 ± 0.3 | 45.7 ± 0.3 |
| C/C=C\C=C(C)C | -2.5 ± 0.3 | 70.7 ± 0.4 |
| C/C=C\[C@H]1C[C@@H]1C | 8.8 ± 0.3 | 72.1 ± 0.3 |
| C/C=C\[C@H]1C[C@H]1C | 10.6 ± 0.3 | 72.6 ± 0.3 |
| C=C[C@@H]1C[C@H](C)C1 | 8.1 ± 0.3 | 78.3 ± 2.0 |
| CC1CC=CCC1 | -17.1 ± 0.3 | 78.3 ± 2.0 |
| C/C=C/C=C(C)C | -3.6 ± 0.3 | 87.4 ± 0.3 |
| C/C=C/[C@H]1C[C@@H]1C | 8.0 ± 0.3 | 92.8 ± 0.3 |
| CC(C)C=C1CC1 | 20.1 ± 0.3 | 96.7 ± 2.0 |

* * *

C=CC(OC(=O)CCCl)N(C)C

| product | reaction energy (kcal/mol) | barrier (kcal/mol) |
|---|---|---|
| CN(C)/C=C/COC(=O)CCCl | -2.4 ± 0.8 | 23.8 ± 0.8 |
| C=CC(=O)OC(C=C)N(C)C.Cl | 17.4 ± 0.8 | 60.2 ± 0.8 |
| CN(C)C(=O)CCC(=O)CCCl | -22.9 ± 0.8 | 73.5 ± 0.8 |
| CN(C)C1CCO/C(=C\CCl)O1 | 14.1 ± 0.8 | 77.2 ± 0.8 |
| CN(C)[C@H]1C=C[C@@](O)(CCCl)O1 | 3.4 ± 0.8 | 90.1 ± 0.8 |
| CN(C)[C@H]1OC(=O)C[C@H]1CCCl | -17.8 ± 0.8 | 100.5 ± 0.8 |

* * *

CC1(C)CCCOC1(C)CS

| product | reaction energy (kcal/mol) | barrier (kcal/mol) |
|---|---|---|
| C=S.CC1OCCCC1(C)C | 26.1 ± 0.8 | 77.3 ± 0.8 |
| C=CCC(C)(C)C(C)(O)CS | 12.9 ± 0.8 | 84.7 ± 0.8 |
| CC(C)=CCCOC(C)CS | 20.1 ± 0.8 | 86.2 ± 2.1 |
| C=C(C)CCCOC(C)CS | 21.1 ± 0.8 | 107.2 ± 0.8 |
| C=C(CS)OCCCC(C)C | 17.0 ± 0.8 | 107.3 ± 0.8 |
| CC1(C)CCCOC(CS)C1 | 5.4 ± 0.8 | 130.0 ± 2.1 |

* * *

C=C1OC1SC

| product | reaction energy (kcal/mol) | barrier (kcal/mol) |
|---|---|---|
| C=[C-][S+](C)C=O | 36.5 ± 0.4 | 56.1 ± 0.4 |
| C=CC(=O)SC | -40.2 ± 0.4 | 60.8 ± 0.5 |

* * *

CC1(OCN)CN=C1S

| product | reaction energy (kcal/mol) | barrier (kcal/mol) |
|---|---|---|
| C=N/C(S)=C(\C)OCN | -2.1 ± 0.6 | 35.1 ± 0.6 |
| CC12CN=C1NCO2.S | 25.0 ± 0.6 | 50.1 ± 0.6 |
| C=N.CC1(O)CN=C1S | 18.2 ± 0.6 | 53.3 ± 0.6 |
| CC(CN=C=S)OCN | -22.2 ± 0.6 | 67.4 ± 0.7 |